Calculated relative energies of isomers, kcal/mol (gas phase, electronic energies; best shapes found; from a machine-learned potential, ±0.6 kcal/mol)

CCC1=NCNC1=N < CC/C(C#N)=N/CN < C/C=C(\C#N)NCN < CCC(=C=N)/N=C\N ≈ CCC(=C=N)/N=C/N < N=C1CC/C1=N/CN
0, 14, 15, 30, 30, 34

CCC1(Cl)OCC(C)(C)O1 < CC1(C)COCC(C)(Cl)O1 < CC(=O)COCC(C)(C)Cl ≈ CC(C)(Cl)OC(C)(C)C=O < CC(C)(C)OC(C)(Cl)C=O < CC(C)=COCC(C)(O)Cl < C/C(Cl)=C/OCC(C)(C)O < C=C(C)COCC(C)(O)Cl ≈ C/C(Cl)=C\OCC(C)(C)O < C=C(Cl)COCC(C)(C)O
0, 9, 13, 13, 15, 19, 22, 23, 23, 25

N=C(N)[SiH2]CC(=O)S < N=C(N)[SiH2]CC(O)=S < N=C1NC(O)(S)C[SiH2]1 < NC(=[NH2+])[SiH2]/C=C(/O)[S-] < [NH2+]=C1NC(O)([S-])C[SiH2]1 < N=C(N)[SiH2]/C=C(/O)S
0, 2, 8, 11, 18, 20

C/C=C\C(=O)CCCC < CCCCC1=CCCO1 < C=C/C=C(\O)CCCC < CC=C=C(O)CCCC < CCC[C@@H]1C(=O)[C@@H]1CC < C=C[C@@H]1O[C@H]1CCCC
0, 3, 8, 24, 25, 26

C=C(NC=O)/C(Cl)=C/C < C=C(/N=C/O)/C(Cl)=C/C < C/C=C(\Cl)C1=NC(O)C1
0, 9, 22

N[C@@H]1C(=S)[C@@H]2CO[C@H]12 < N[C@H](C=S)[C@@H]1C=CO1 < [NH2+]=C1[C@H]2OC[C@H]2[C@H]1[S-]
0, 3, 22